Calculated reactions and barriers (gas phase, electronic energies; relative to the pair in contact; products in contact; closed-shell steps only; machine-learned potential, ±1.9 kJ/mol)

reactant: C[N:3]([CH2:1][F:2])[CH3:4].[Br-:5]
product: C[N:3]=[CH2:1].[CH3:4][Br:5].[F-:2]
bonds: broken C1-F2, N3-C4; formed C4-Br5
barrier: 242 kJ/mol
reaction energy: 190 kJ/mol

reactant: C[N:2]([CH2:1]F)[CH3:3].[Br-]
product: C[N:2]=[CH2:3].F[CH3:1].[Br-]
bonds: broken C1-N2, C3-H4; formed C1-H4
barrier: 505 kJ/mol
reaction energy: 55 kJ/mol